Hydrogen shift, carried by another molecule: 4 computed examples (gas phase, no zero-point energy; reactants and products apart; from a machine-learned potential, ±0.8 kcal/mol)

barrier, reaction energy in kcal/mol
C#C/C=C\OC.C=C(O)SCF>>C#C/C=C\OC.CC(=O)SCF  41.9  -18.7
CC1N=CN=N1.Cc1cnoc1O>>CC1C=NOC1=O.CC1N=CN=N1  26.4  -3.6
N=C1CC(F)N1.O=C(S)CCO>>N=C1CC(F)N1.OCCC(O)=S  22.8  4.0
CO/C=N/OC.OC1=NCCN1>>CO/C=N/OC.O=C1NCCN1  26.7  -16.1